Easiest reactions found, calculated (electronic energies, gas phase; reactants and products apart; closed-shell steps only; machine-learned potential)

product, barrier, reaction energy (kcal/mol)

Reactions of C/C=C(/Cl)OC#COC(C)C
C/C=C(/Cl)OC=C=O.C=CC	31.6 ± 0.8	-12.0 ± 0.8  (loss of propene)

Reactions of CCC(C)/N=C/PCO
C=O.CCC(C)NC=P	24.5 ± 0.6	20.8 ± 0.6  (loss of formaldehyde)
CCC(C)N/C=P\CO	44.0 ± 0.6	-0.5 ± 0.6
CCC(C)N/C=P/CO	48.7 ± 0.6	3.5 ± 0.6  ([1,3] hydrogen shift)
C/C=N\CPCO.C=C	60.4 ± 0.6	35.2 ± 0.6  (loss of ethylene)
C=O.CCC(C)/N=C/P	61.7 ± 0.6	24.2 ± 0.6  (loss of formaldehyde)

Reactions of C[C@H]1CNN[SiH2][C@@H]1C
C[C@H]1CN[Si@H](N)[C@@H]1C	61.9 ± 0.6	-54.3 ± 0.6
C[C@H]1C[NH2+]N[SiH-][C@@H]1C	62.1 ± 0.6	49.1 ± 0.6  (hydrogen shift)
C[C-]1C[NH2+]N[SiH2]C1C	74.6 ± 0.6	69.2 ± 0.6  (hydrogen shift)
C[C@@H](C=N)[C@@H](C)[SiH2]N	88.9 ± 0.6	-19.4 ± 0.6

Reactions of S=C1OC2=NCC1O2
O=C=NCC1OC1=S	15.1 ± 0.6	-63.0 ± 0.6

Reactions of CC(CO)(ON)[SiH2]O
CC(=O)CO.N[SiH2]O	37.5 ± 0.6	-56.1 ± 0.6
C=C(CO)[SiH2]O.NO	63.8 ± 0.6	15.6 ± 0.6
CC(CO[SiH2]O)ON	74.7 ± 0.6	-31.1 ± 0.6
C=O.CC(ON)[SiH2]O	100.4 ± 0.6	22.2 ± 0.6  (loss of formaldehyde)

Reactions of CC(=O)C1C[NH+]1C(C)(C)C
C=[N+](/C=C(/C)O)C(C)(C)C	39.7 ± 0.7	-0.1 ± 0.7
C=[NH+]C(C(C)=O)C(C)(C)C	75.3 ± 2.1	-1.3 ± 0.7

Reactions of CC(N)P(C)F.CC(P)CF
C[C@H](P)CN[C@@H](C)P(C)F.F	62.3 ± 0.8	-2.9 ± 0.8

Reactions of CCOCB(CC)SC
C=C.CCB(CO)SC	71.3 ± 0.6	20.3 ± 0.6  (loss of ethylene)
CC[OH+]/C=[B-](\CC)SC	72.9 ± 0.6	59.0 ± 0.6  ([1,2] hydrogen shift)

Reactions of S=NC12CCN(C1)O2
[O-]N1CCC(=[N+]=S)C1	21.9 ± 2.1	-14.7 ± 2.1  (ring opening)
C=[N+]1CC/C(=N\[S-])O1	29.0 ± 2.1	10.6 ± 2.1  (ring opening)
C=NCCC(=O)N=S	32.1 ± 2.4	-46.2 ± 2.1

Reactions of CC(C)=C1ONC1(C)C
CC(C)=C1[NH+]([O-])C1(C)C	75.6 ± 0.6	32.3 ± 0.6  ([1,2] shift of a group)

Reactions of C/C=C/C(=C/O)OCC
CCOC1=C[C@H](C)[C@H]1O	40.5 ± 0.4	9.4 ± 0.4  (ring closure (ring of 4))
C/C=C/C(=O)CO.C=C	45.3 ± 0.4	8.9 ± 0.4  (loss of ethylene)
C/C=C/C(O)(C=O)CC	56.7 ± 2.0	-13.7 ± 0.4
C/C=C/C(C=O)OCC	66.0 ± 0.4	0.5 ± 0.4

Reactions of C1C[SiH2]CO1.N=CC(N)=O
N=C[C@H](N)O[Si@@H]1CCOC1	37.5 ± 0.7	-26.9 ± 0.7  (addition)
N=CC1(N)CCOC[SiH2]O1	48.6 ± 0.7	-22.4 ± 0.7